Lowest calculated barriers found (gas phase, no zero-point energy; relative to separate molecules)

CB/C(C)=C/C.O=C1NC2=C1C2
1. C=C(BC)[C@@H](C)[C@]12C[C@H]1C(=O)N2; activation energy -2.5 ± 0.8 kcal/mol, energy change -96.0 ± 0.9 kcal/mol  (addition)
2. C/[BH-]=C(/C)[C@@H](C)[C@@]12CC1=[NH+]C2=O; activation energy 0.9 ± 0.8 kcal/mol, energy change -25.4 ± 2.2 kcal/mol  (addition)
3. C=C(BC)[C@@H](C)[C@@]1(O)NC2=C1C2; activation energy 34.4 ± 0.8 kcal/mol, energy change -7.9 ± 0.9 kcal/mol  (addition)